Loss of acetone, calculated barrier and reaction energy (gas phase, no zero-point energy; products apart; closed-shell steps only; machine-learned potential, ±0.6 kcal/mol)

barrier, reaction energy in kcal/mol
CC(C)OCN=O>>C=NO.CC(C)=O  41  -14
C=C(C)OC(CN)NCC>>CC(C)=O.CC/N=C/CN  48  2
CC(C)(O)C1CC=C1CCl>>CC(C)=O.ClCC1=CCC1  50  13
C#COCOC(C)(C)Cl>>C#COCCl.CC(C)=O  66  11
C=C(C)OC(F)(Br)C=N>>CC(C)=O.N=C=C(F)Br  70  25
CC(C)(O)CCC=S>>CC(C)=O.CCC=S  89  10